Easiest reactions found, calculated (electronic energies, gas phase; reactants and products apart; closed-shell steps only; from a machine-learned potential)

Start: C/N=C1\CCN=N1

| product | barrier (kJ/mol) | reaction energy (kJ/mol) | kind |
|---|---|---|---|
| C/N=C1\CC=[NH+][N-]1 | 258 ± 2 | 52 ± 2 | [1,2] hydrogen shift |
| CNC1=NN=CC1 | 373 ± 2 | -43 ± 2 | [1,5] hydrogen shift |
| C/C=N\N=C=NC | 376 ± 2 | 51 ± 2 |  |
| C=NC1=NNCC1 | 394 ± 2 | -3 ± 2 | [1,5] hydrogen shift |

Start: C=C=C(C)SC

| product | barrier (kJ/mol) | reaction energy (kJ/mol) | kind |
|---|---|---|---|
| C=C[C-](C)[S+]=C | 177 ± 2 | 68 ± 2 | [1,4] hydrogen shift |
| C=S.CC#CC | 182 ± 2 | 106 ± 2 |  |
| CC#CCSC | 244 ± 2 | 6 ± 2 | [1,3] shift of a group |

Start: CC1(O)CCN=C1N

| product | barrier (kJ/mol) | reaction energy (kJ/mol) | kind |
|---|---|---|---|
| C[C@@]12CCN[C@]1(N)O2 | 246 ± 2 | 88 ± 2 |  |
| CC1=CCN=C1N.O | 287 ± 2 | 41 ± 2 | loss of water |
| C=C1CCN=C1N.O | 290 ± 2 | 61 ± 2 | loss of water |
| CC1=C(N)N=CC1.O | 314 ± 2 | 73 ± 2 | loss of water |
| C.NC1=C(O)CC=N1 | 344 ± 2 | 113 ± 2 | loss of methane |
| CC/N=C(/N)C(C)=O | 357 ± 2 | 52 ± 2 |  |
| C.NC1=NCCC1=O | 362 ± 3 | 32 ± 2 | loss of methane |
| CC(=O)CC/N=C/N | 368 ± 2 | 35 ± 2 |  |
| CC(O)CCN=C=N | 412 ± 2 | 85 ± 2 |  |

Start: C[Si](C)(C)CCC(=O)[O-]

| product | barrier (kJ/mol) | reaction energy (kJ/mol) | kind |
|---|---|---|---|
| C[Si](C)(C)C/C=C(\[O-])O | 226 ± 3 | 96 ± 3 | [1,3] hydrogen shift |
| [CH2-][Si](C)(C)CCC(=O)O | 366 ± 3 | 184 ± 3 | [1,6] hydrogen shift |

Start: O=C[SiH]1NN1

| product | barrier (kJ/mol) | reaction energy (kJ/mol) | kind |
|---|---|---|---|
| O=C[NH+]1N[SiH-]1 | 149 ± 2 | 16 ± 2 | [1,2] shift of a group |
| OC=[Si]1NN1 | 243 ± 2 | 146 ± 2 | [1,3] hydrogen shift |

Start: CC1([SiH3])CN1.CNNC(C)=S

| product | barrier (kJ/mol) | reaction energy (kJ/mol) | kind |
|---|---|---|---|
| CC(=S)NN(C)C(C)([SiH3])CN | 238 ± 9 | -110 ± 3 |  |
| CC(=S)N[SiH2]C1(C)CN1.CN | 336 ± 9 | -196 ± 3 |  |